Loss of isocyanic acid: 6 computed examples (gas phase, no zero-point energy; products apart; closed-shell steps only; ±0.7 kcal/mol)

(reaction energy; kcal/mol)
O=C=NC1C=C1O → N=C=O.O=C1C=C1: 2.9
NC(=O)C1CC(=O)NC1=O → N=C=O.O=C1CC=C(O)N1: 43.4
O=C=NCNC=O → C=NC=O.N=C=O: 27.9
O=C1CC([N+](=O)[O-])C(=O)N1 → N=C=O.O=C1CC=[N+]([O-])O1: 29.7
CCC/C(C)=C/C(N)=O → C=C(C)CCC.N=C=O: 17.6
C/C=C(\C(=N)CNC)C(N)=O → C/C=C\C(=N)CNC.N=C=O: 20.2